Computed barriers for different R in [R]C1C=CCC=C1 (gas phase, no zero-point energy; closed-shell steps only; lowest routes found)

R = 2-oxopropyl: CC(=O)CC1C=CCC=C1 → CC(=O)C[C@H]1[C@H]2C=CC[C@H]21

| R | barrier (kJ/mol) | reaction energy (kJ/mol) |
|---|---|---|
| silyl | 284 ± 2 | 48 ± 2 |
| ethyl | 272 ± 1 | 49 ± 1 |
| dimethylamino | 259 ± 3 | 44 ± 3 |
| fluoro | 228 ± 2 | 64 ± 2 |
| propargyl | 276 ± 2 | 50 ± 2 |
| methylsulfonyl | 271 ± 3 | 69 ± 3 |
| dimethylphosphino | 277 ± 3 | 53 ± 3 |
| chloro | 238 ± 2 | 59 ± 2 |
| 2-oxopropyl | 271 ± 2 | 51 ± 2 |
| isopropyl | 269 ± 2 | 46 ± 2 |
| cyclopropyl | 277 ± 2 | 53 ± 2 |
| allyl | 271 ± 2 | 49 ± 2 |
| methoxycarbonyl | 268 ± 2 | 46 ± 2 |